Calculated relative energies of isomers, eV (gas phase, no zero-point energy; best shapes found)

C=C(C)C(Cl)CC=S  0.00
C=C(C)C(Cl)/C=C/S  0.04 ± 0.02
CC1(C)[C@@H](Cl)[C@@H]1C=S  0.21 ± 0.02
C[C@@]12C[C@H](S)[C@@H]1[C@@H]2Cl  0.51 ± 0.02

---

O=C(O)N(Br)c1ccc(F)cc1  0.00
O[C@@]1(Br)N=C2C=CC(F)=C[C@H]2O1  0.78 ± 0.04
O=C1O[C@@H]2C=C(F)C=C[C@H]2N1Br  1.39 ± 0.04

---

CSC(=O)C(=O)C(C)(C)C  0.00
COC(=S)C(=O)C(C)(C)C  0.67 ± 0.03
COC1(C(C)(C)C)SC1=O  1.09 ± 0.03
CO[C-]1[S+]2OC12C(C)(C)C  2.46 ± 0.03

---

C/C=N/C(C)=O  0.00
CC(=N)C(C)=O  0.04 ± 0.02
C=C(O)C(C)=N  0.26 ± 0.02
CC1=NC1(C)O  1.31 ± 0.02
C[C]/N=C(/C)O  2.03 ± 0.02

---

C=C1NCCC1[SiH3]  0.00
C=C([SiH3])/C=N\CC  0.81 ± 0.02
CCNC(C)=C=[SiH2]  1.60 ± 0.02
CCNC1=C([SiH3])C1  1.68 ± 0.02
C=C([SiH3])[C]NCC  1.95 ± 0.02

---

O=C(O)N[N+](=O)[O-]  0.00
O=[N+]([O-])N=C(O)O  0.17 ± 0.02
O=C(O)/N=[N+](\[O-])O  0.46 ± 0.02
N=[N+]([O-])OC(=O)O  0.47 ± 0.02
N=C(O)O[N+](=O)[O-]  1.34 ± 0.02

---

C=C(C)N(C(=O)O)c1cccs1  0.00
C=C1CC2(C=CCS2)N1C(=O)O  0.64 ± 0.04
C=C1COC(O)N1c1cccs1  0.98 ± 0.04
C=C(C)N=C=C/C=C\SC(=O)O  1.67 ± 0.04

---

C[C@H]1O[C@@]2(S)CC[C@@H]1N2C  0.00
C[C@@H](O)[C@@H]1CC=C(S)N1C  0.08 ± 0.03
CC(O)C1CC=C([S-])[NH+]1C  0.50 ± 0.03
C[C-](O)C1CC=C(S)[NH+]1C  3.33 ± 0.03

---

CC(=O)NN(C(=O)O)C(=O)O  0.00
C/C(O)=N\N(C(=O)O)C(=O)O  0.44 ± 0.03
C=C(O)NN(C(=O)O)C(=O)O  0.92 ± 0.03

---

CCN(C(=O)O)C(C)C  0.00
CCCN(CC)C(=O)O  0.04 ± 0.03
CC(C)N1CCC1(O)O  1.41 ± 0.03